Calculated barriers for different R in [R]C=CC#N with methanethiol (addition) (gas phase, electronic energies; relative to separate molecules; lowest routes found)

R = difluoromethyl: CS.N#C/C=C/C(F)F → CSC(=N)/C=C/C(F)F

| R | barrier (kcal/mol) | reaction energy (kcal/mol) |
|---|---|---|
| H | 48.9 ± 0.4 | -11.2 ± 0.4 |
| fluoro | 48.6 ± 0.5 | -11.4 ± 0.5 |
| 2-hydroxyethyl | 51.8 ± 0.6 | -10.0 ± 0.6 |
| ethyl | 48.8 ± 0.6 | -10.5 ± 0.6 |
| 4-methoxyphenyl | 46.7 ± 1.0 | -9.5 ± 1.0 |
| methylthio | 49.4 ± 0.6 | -9.9 ± 0.6 |
| ethynyl | 47.7 ± 0.6 | -11.9 ± 0.6 |
| dimethylphosphino | 49.7 ± 0.6 | -9.9 ± 0.6 |
| difluoromethyl | 50.6 ± 0.6 | -12.5 ± 0.6 |
| methylsulfinyl | 50.1 ± 0.6 | -12.6 ± 0.6 |